Reactions found by calculation (electronic energies, gas phase; reactants and products apart; closed-shell steps only; from a machine-learned potential)

reactant: C=N/C(=N/[N:2](C)CC)[CH3:1]
product: C=NC([N-][NH+:2](C)CC)=[CH2:1]
bonds: broken C1–H3; formed N2–H3
barrier: 169 ± 3 kJ/mol
reaction energy: +134 ± 3 kJ/mol

reactant: C=N/C(=N/[N:2](CC)[CH3:3])[CH3:1]
product: C=NC(/N=[N:2]/CC)=[CH2:1].[CH4:3]
bonds: broken C1–H4, N2–C3; formed C3–H4
barrier: 295 ± 3 kJ/mol
reaction energy: +74 ± 3 kJ/mol

reactant: CCN(/[N:2]=C(\C)N=[CH2:1])[CH3:3]
product: CCN1[N:2](/C(C)=N\[CH3:1])[CH2:3]1
bonds: broken C3–H4; formed C1–H4, N2–C3
barrier: 315 ± 3 kJ/mol
reaction energy: +35 ± 3 kJ/mol

reactant: CO[C@H](C(C)C)[C@@H:1](C)[CH:2]=[NH:3]
product: COC(C(C)C)[CH2:1]C.[CH:2]#[N:3]
bonds: broken C1–C2, N3–H4; formed C1–H4
barrier: 427 ± 3 kJ/mol
reaction energy: +33 ± 3 kJ/mol

reactant: CC(=O)C(Cl)=[CH2:1].CONC1=[CH:2]C1
product: CO/[NH+]=C1/C[CH:2]1[CH2:1]/C(Cl)=C(/C)[O-]
bonds: formed C1–C2
barrier: 64 ± 4 kJ/mol
reaction energy: +20 ± 9 kJ/mol

reactant: C=C(Cl)C([CH3:1])=[O:2].CON[C:3]1=[CH:4]C1
product: C=C(Cl)C(=[CH2:1])[O:2][C@H:4]1C[C@@H:3]1NOC
bonds: broken C1–H5; formed O2–C4, H5–C3
barrier: 138 ± 4 kJ/mol
reaction energy: -120 ± 4 kJ/mol